Calculated reactions, lowest barriers found (gas phase, electronic energies; products apart; closed-shell steps only; ±0.6 kcal/mol)

Reactions of C[C@H]1C=CC[C@H](C)[C@@H]1F

| product | barrier (kcal/mol) | reaction energy (kcal/mol) |
|---|---|---|
| CC1=CC(C)CC=C1.F | 63 | 12 |
| C/C=C/CC/C(C)=C\F | 97 | 23 |

---

Reactions of COC1(C)COCCO1

| product | barrier (kcal/mol) | reaction energy (kcal/mol) |
|---|---|---|
| C=C1COCCO1.CO | 68 | 23 |
| COCCOCC(C)=O | 78 | 5 |
| C=COC(C)(CO)OC | 82 | 7 |
| CO/C(C)=C\OCCO | 82 | 18 |

---

Reactions of C/C=C(/C)ONC(C)N

| product | barrier (kcal/mol) | reaction energy (kcal/mol) |
|---|---|---|
| CC(=N)N.CCC(C)=O | 27 | -45 |
| C/C=N\O/C(C)=C\C.N | 55 | 6 |
| C/C=C(/C)OC(N)NC | 63 | -29 |
| C/C=C(/C)ON.CC=N | 65 | 20 |